Isomers by computed energy, kJ/mol (gas phase, no zero-point energy; best shapes found; ±3 kJ/mol)

| isomer | energy |
|---|---|
| C/C(C#N)=C1\CCC(N)S1 | 0 |
| C[C@@]1(C#N)C(=S)CC[C@H]1N | 23 |
| C=C(C#N)C(=S)CCCN | 100 |
| C/C(C#N)=C1/SC1CCN | 112 |

---

| isomer | energy |
|---|---|
| Cc1coc(=N)n1C(C)N | 0 |
| C/C(=C/O)N(C#N)C(C)N | 73 |
| CC(=[NH2+])N(C=N)/C(C)=C\[O-] | 122 |

---

| isomer | energy |
|---|---|
| C=NC1C(=O)CCC1(C)C | 0 |
| CC1(C)CCC2OCN=C21 | 3 |
| CC1(C)CC=C2OCNC21 | 37 |
| C=NC1C(O)=CCC1(C)C | 47 |
| C=C(C)CCC(=O)/C=N/C | 64 |
| C=C(C)CCC(=O)/C=N\C | 91 |
| C=N[C@@H]1[C@H](C=O)CC1(C)C | 101 |
| C=N/C=C(/O)CCC(=C)C | 105 |

---

| isomer | energy |
|---|---|
| C[n+]1[c-]ccc(O)c1 | 0 |
| C#C/C=C(O)\C=N\C | 24 |
| CN1C=C=CC(O)=C1 | 51 |
| CN1C=C=CC(=O)C1 | 90 |